Easiest reactions found, calculated (electronic energies, gas phase; ±0.5 kcal/mol)

C=C/C=N/C(C)C

| product | barrier (kcal/mol) | reaction energy (kcal/mol) |
|---|---|---|
| CC(C)N1C=CC1 | 53 | 22 |
| C=C=CNC(C)C | 71 | 21 |
| C/C=C/N=C(C)C | 89 | -2 |